Computed reactions and their energies (gas phase, no zero-point energy; reactants and products apart; closed-shell steps only)

OCC1=CC=CCC1

| product | reaction energy (eV) | kind |
|---|---|---|
| OCC1C=CC=CC1 | +0.09 ± 0.01 | [1,5] hydrogen shift |
| OCC1=CCCC=C1 | +0.03 ± 0.01 | [1,5] hydrogen shift |
| O/C=C1\C=CCCC1 | -0.19 ± 0.01 | [1,5] hydrogen shift |
| OC[C@@H]1C=C[C@@H]2C[C@@H]21 | +0.63 ± 0.01 |  |
| C1=CC2(CCC1)CO2 | +0.46 ± 0.01 |  |
| OCC1=CC[C@@H]2C[C@H]12 | +0.54 ± 0.01 |  |

* * *

C=NC1=CC1

| product | reaction energy (eV) | kind |
|---|---|---|
| C=C[C]N=C | -0.32 ± 0.02 | ring opening |
| CN=C1C=C1 | -0.03 ± 0.02 | [1,5] hydrogen shift |
| C=[N+]1[C-]=CC1 | +1.20 ± 0.02 | [1,2] shift of a group |

* * *

C=COCP.F[C@@H]1O[C@]1(F)Br

| product | reaction energy (eV) | kind |
|---|---|---|
| O=C(F)[C@H](F)C[C@@H](Br)OCP | -2.76 ± 0.03 |  |
| F[C@@H]1O[C@]1(F)C[C@@H](Br)OCP | -1.48 ± 0.03 |  |

* * *

FCc1cccc(CC2CC2)c1

| product | reaction energy (eV) | kind |
|---|---|---|
| C=C(C)Cc1cccc(CF)c1 | -0.40 ± 0.04 |  |
| FCC1=CCC=C2C[C@@H]3C[C@@H]3[C@H]12 | +0.60 ± 0.04 |  |
| FC[C@@H]1C=C[C@@H]2C(=C1)C[C@@H]1C[C@@H]12 | +0.67 ± 0.04 |  |

* * *

COCc1cccc(CC2CC2)c1

| product | reaction energy (eV) | kind |
|---|---|---|
| C=C1C=CC=C(CC2CC2)C1.C=O | +1.67 ± 0.02 | loss of formaldehyde |

* * *

CC(C)(C)Cc1cccc(C=[N+]=[N-])c1

| product | reaction energy (eV) | kind |
|---|---|---|
| CC(C)(C)CC1=CC2=CN=NC2C=C1 | +0.86 ± 0.04 | ring closure (ring of 5) |

* * *

CC1C/C1=C(/O)C=S

| product | reaction energy (eV) | kind |
|---|---|---|
| C/C=C1/CSC=C1O | -1.37 ± 0.02 | [1,5] shift of a group |
| C[C@@H]1C[C@]12C(=O)[C@@H]2S | +0.48 ± 0.02 |  |
| C[C@@H]1C[C@@]12C(=O)[C@H]2S | +0.48 ± 0.02 |  |
| CC1C=C1/C(O)=C\S | +0.68 ± 0.02 | [1,5] hydrogen shift |
| CC1=C(/C(O)=C/S)C1 | +0.36 ± 0.02 | [1,5] hydrogen shift |

* * *

C#CCc1cccc(C(=O)OO)c1

| product | reaction energy (eV) | kind |
|---|---|---|
| O=C(OO)C1=CC2=CC=CC2C=C1 | -0.17 ± 0.02 |  |